Calculated relative energies of isomers, kcal/mol (gas phase, electronic energies; best shapes found; ±0.8 kcal/mol)

| isomer | energy |
|---|---|
| COC1=C(O)PC1(C)C(C)C | 0 |
| CO[C@]1(C=O)C(C)(C)[C@]1(C)P | 9 |
| CO[C@]1(C=O)C(C)(C)[C@@]1(C)P | 10 |
| COC(=C=O)C(C)(P)C(C)C | 14 |
| CC(C)[C@](C)(P)[C@@H]1[C]OCO1 | 38 |

---

| isomer | energy |
|---|---|
| CC1(C)CC(ON)CO1 | 0 |
| CC(C)CC(C=O)ON | 3 |
| C=C(CC(C)(C)O)ON | 5 |
| C=C(C)CC(CO)ON | 12 |